Calculated reactions, lowest barriers found (gas phase, electronic energies; products apart; closed-shell steps only; from a machine-learned potential, ±3 kJ/mol)

Start: Nc1ccc(N(Br)C(=O)O)cc1
  Nc1ccc(NBr)cc1.O=C=O   ΔE = -22 kJ/mol, barrier 153 kJ/mol  (loss of carbon dioxide)
  NC1=CC/C(=N/Br)C=C1.O=C=O   ΔE = 58 kJ/mol, barrier 187 kJ/mol  (loss of carbon dioxide)
  NC1=CC/C(=N\Br)C=C1.O=C=O   ΔE = 49 kJ/mol, barrier 227 kJ/mol  (loss of carbon dioxide)
  NC1=C[C@@H]2OC(=O)N(Br)[C@H]2C=C1   ΔE = 130 kJ/mol, barrier 282 kJ/mol
  NC1=CC2OC(=O)N(Br)C2=CC1   ΔE = 92 kJ/mol, barrier 298 kJ/mol

Start: NN(CO)C(=O)O
  NNCO.O=C=O   ΔE = 14 kJ/mol, barrier 175 kJ/mol  (loss of carbon dioxide)
  C=O.NN=C(O)O   ΔE = 138 kJ/mol, barrier 220 kJ/mol  (loss of formaldehyde)
  C=O.NNC(=O)O   ΔE = 79 kJ/mol, barrier 250 kJ/mol  (loss of formaldehyde)
  NN1COC1=O.O   ΔE = 114 kJ/mol, barrier 286 kJ/mol  (loss of water)
  [NH3+]N([CH-]O)C(=O)O   ΔE = 317 kJ/mol, barrier 318 kJ/mol  ([1,3] hydrogen shift)